Lowest calculated barriers found (electronic energies, gas phase; reactants and products apart; closed-shell steps only; from a machine-learned potential)

Reactant: C/C=N/c1nnsc1C.N[C@H]1N[C@@H]2C[C@H]12
Product: Cc1snnc1N[C@H](C)N[C@H]1N[C@@H]2C[C@H]12
Reaction energy: -0.57 ± 0.05 eV
Barrier: 1.34 ± 0.05 eV

* * *

Reactant: CCC(F)(CCl)CCNC
Product: C/C=C(/CCl)CCNC.F
Reaction energy: +0.65 ± 0.03 eV
Barrier: 2.67 ± 0.03 eV

Reactant: CCC(F)(CCl)CCNC
Product: CC/C(=C\Cl)CCNC.F
Reaction energy: +0.63 ± 0.03 eV
Barrier: 2.68 ± 0.03 eV

Reactant: CCC(F)(CCl)CCNC
Product: CCCC(F)(Cl)CCNC
Reaction energy: -0.08 ± 0.03 eV
Barrier: 3.13 ± 0.03 eV

Reactant: CCC(F)(CCl)CCNC
Product: CC/C(F)=C/Cl.CCNC
Reaction energy: +1.13 ± 0.03 eV
Barrier: 4.30 ± 0.09 eV

Reactant: CCC(F)(CCl)CCNC
Product: C=NC.CCC(C)(F)CCl
Reaction energy: +0.69 ± 0.03 eV
Barrier: 4.74 ± 0.03 eV